Computed activation energies (gas phase, no zero-point energy; relative to separate molecules; closed-shell steps only; from a machine-learned potential)

reaction, barrier (eV)
C=CO.O=C/C=C/c1ccc(Cl)cc1 -> C=COC(CC=O)c1ccc(Cl)cc1 | 2.16 ± 0.04
C=C1OC=C1Br.OC1SCN1O -> C=C1O[C@@H](ON2CS[C@@H]2O)[C@@H]1Br | 1.79 ± 0.04
C=C1OC=C1Br.OC1SCN1O -> C=C1OC[C@@]1(Br)O[C@@H]1SCN1O | 2.37 ± 0.09
C=C1OC=C1Br.OC1SCN1O -> CC1=C(Br)[C@@H](ON2CS[C@H]2O)O1 | 2.47 ± 0.04
O.O=C/C=C\[N+](=O)[O-] -> O=CC(O)/C=[N+](/[O-])O | 1.11 ± 0.02
O.O=C/C=C\[N+](=O)[O-] -> O=[N+]([O-])/C=C\C(O)O | 1.56 ± 0.02
O=C/C=C\CCl.P -> O/C=C\C(P)CCl | 1.60 ± 0.02
O=C/C=C\CCl.P -> PO/C=C\CCCl | 1.62 ± 0.02
O=C/C=C\CCl.P -> OC(P)/C=C\CCl | 1.85 ± 0.02
ClC1=CCSC1.NOC1=COC1 -> NOC1(C2(Cl)C=CSC2)COC1 | 1.44 ± 0.04
BC.CC(C)(C)CN -> CBC(N)C(C)(C)C.[H][H] | 1.03 ± 0.02
BC.CC(C)(C)CN -> CBCC(C)(C)CN.[H][H] | 1.12 ± 0.02
C=P.N/C=C\C=O -> NC1C=COPC1 | 0.79 ± 0.03
C=CC=C.C=CC=O -> O=CC1CC=CCC1 | 0.74 ± 0.01
C=CC=C.C=CC=O -> C=CC1CC=CCO1 | 1.23 ± 0.01
C=CC=C.C=CC=O -> C=CC(=O)C/C=C\C | 1.83 ± 0.02
C=CC=C.C=CC=O -> C=CC(=C)C/C=C\O | 1.90 ± 0.02
C=CC=C.C=CC=O -> C=C=CCC(C)C=O | 1.92 ± 0.01
CS.O=C/C=C/B(O)O -> CSC(CC=O)B(O)O | 1.80 ± 0.03
CS.O=C/C=C/B(O)O -> O/C=C\C(CS)B(O)O | 2.00 ± 0.03
C=CC=O.CBC -> CB(C)C(C)C=O | 0.19 ± 0.02
C=CC=O.CBC -> CB(C)CCC=O | 0.26 ± 0.02
C=CC=O.CBC -> CB(C)C/C=C\O | 1.53 ± 0.02
C=CC=O.CBC -> CBCC/C=C\O | 1.94 ± 0.02
O=C/C=C\c1ccc(F)cc1.c1c[nH]cn1 -> O=C[C@@H]1C=C2C=CC(F)=C[C@H]2[C@H]2N=CN[C@@H]12 | 1.67 ± 0.05
O=C/C=C\c1ccc(F)cc1.c1c[nH]cn1 -> O=CC=C=C1C=CC(F)=CC1C1NC=CN1 | 2.66 ± 0.05
CC(F)(/C=C/S)/C=C/ON -> C[C@]1(F)[C@H](C=S)[C@@H]1CON | 2.19 ± 0.03
CC(F)(/C=C/S)/C=C/ON -> C[C@@]1(F)[C@H](C=S)[C@H]1CON | 2.29 ± 0.03
CC(F)(/C=C/S)/C=C/ON -> CC(F)(/C=C/ON)CC=S | 2.57 ± 0.03
CC(F)(/C=C/S)/C=C/ON -> C[C@@]1(F)[C@@H]2[C@@H](S)[C@H]1[C@@H]2ON | 3.13 ± 0.09